Isomers by computed energy, kcal/mol (electronic energies, gas phase; best shapes found)

isomer,energy
C=CCC([O-])c1ccc(F)cc1,0.0
C=C[CH-]C(O)c1ccc(F)cc1,9.9 ± 0.8
C=CCC(O)c1[c-]cc(F)cc1,14.9 ± 0.8
C=CC[C-](O)c1ccc(F)cc1,19.5 ± 0.8
C=[C-]CC(O)c1ccc(F)cc1,23.6 ± 0.8
Fc1ccc(C2C[CH-]CO2)cc1,25.1 ± 0.8
[CH-]=CCC(O)c1ccc(F)cc1,31.2 ± 0.8

isomer,energy
C=C(CC[O-])C(F)(F)F,0.0
C=C([CH-]CO)C(F)(F)F,0.3 ± 0.6
FC(F)(F)[C-]1CCOC1,1.8 ± 0.7
[CH-]=C(CCO)C(F)(F)F,7.7 ± 0.6
C=C(C[CH-]O)C(F)(F)F,34.3 ± 0.6

isomer,energy
C=C(C)O/C(C=N)=C(\N)C=N,0.0
CC1(C)OC(=C=N)C2(N)CN12,17.1 ± 0.8
C=C(C)OC(=C=N)/C(N)=N\C,18.9 ± 0.8
C=C(C)OC(=C=N)C(=N)CN,21.4 ± 0.8
C=C(C)OC(=C=N)C1(N)CN1,37.4 ± 0.8

isomer,energy
CCC(C)C(=O)Cl,0.0
CC(=O)C(C)CCl,5.8 ± 0.5
CCC(Cl)C(C)=O,6.6 ± 0.5
C=C(O)C(Cl)CC,16.9 ± 0.5
CC/C(Cl)=C(/C)O,17.2 ± 0.5
C[C@]1(O)CC[C@H]1Cl,19.9 ± 0.5

isomer,energy
C#CC/C(C=C)=N/C,0.0
C#CC/C(=C/C)N=C,0.2 ± 0.6
C=C=CCN=C=CC,6.4 ± 0.6
C=CC1(N=C)CC1=C,7.6 ± 0.6

isomer,energy
C[C-](C#N)CC(=O)C(C)C,0.0
CC(C)C1C[C-](C#N)CO1,1.7 ± 0.7
C=C(C#N)CC([O-])C(C)C,2.7 ± 0.7
C=C(C#N)[CH-]C(O)C(C)C,4.0 ± 0.7
[CH-]=C(C#N)CC(O)C(C)C,11.1 ± 0.7
C=C(C#N)CC(O)[C-](C)C,33.9 ± 0.7
C=C(C#N)C[C-](O)C(C)C,37.2 ± 0.7
C=[C-]CC(OC#N)C(C)C,46.7 ± 0.7

isomer,energy
O=C1CC(=O)[C@H]2CC[C@H]2C1,0.0
O=C1CC(O)=C[C@@H]2CC[C@H]12,8.0 ± 0.4
O=C=CC(=O)CC1CCC1,18.8 ± 0.4
C=C(O)CC(=O)C1C=CC1,33.3 ± 0.4
O=C1/C=C/CC/C=C(\O)C1,34.6 ± 0.4
O=C1C/C=C/C/C=C(\O)C1,46.3 ± 0.4

isomer,energy
CCN1NCO/C1=N/C,0.0
CCN1NCON=C1C,22.9 ± 0.6
C=NN(CC)/C(C)=N\O,35.0 ± 0.7
C=C1NOCNN1CC,42.1 ± 0.6
C=NN(CC)C(C)N=O,53.0 ± 0.6

isomer,energy
CN(C)C(C)(O)CCC=N,0.0
CN(C)C(C)(O)C/C=C/N,0.1 ± 0.7
CN(C)[C@]1(C)C[C@@H](CN)O1,10.6 ± 0.7
CN(C)C(C)(O)C/[C-]=C/[NH3+],70.7 ± 0.7

isomer,energy
C=CC(=N)C(C)C(=C)C,0.0
C=C(C)C(C)C1=CCN1,18.4 ± 0.6
C=C(C)[C-](C)C1=CC[NH2+]1,60.6 ± 0.6